Isomers, calculated energies in kcal/mol (gas phase, electronic energies; best shapes found; from a machine-learned potential, ±0.8 kcal/mol)

isomer,energy
C=C/N=C(\N)[C@H](C)[C@@H](C)SC,0.0
C=C/N=C(\N)[C@H](C)[C@H](C)SC,0.0
C/C=N/C(N)=C(/C)C(C)SC,4.2
C=CN/C(N)=C(/C)C(C)SC,8.0
C=C[N-]/C([NH3+])=C(/C)C(C)SC,50.5

isomer,energy
N#CC1=CC2=CC=CC2C=C1,0.0
C#CCc1cccc(C#N)c1,4.0
N#CC1=C[C@@H]2[C@H]3[C@@H]2[C@]24C[C@@]32[C@H]14,66.5
N#C[C@@]12C=C[C@@H]3[C@]45C[C@@]34[C@@H]1[C@@H]25,69.0

isomer,energy
C1=N[C@H]2SC[C@H]2C1,0.0
S/C=C1\C=NCC1,0.7
S=CC1C=NCC1,3.9
S[C@H]1[C@H]2CC=N[C@@H]12,10.7

isomer,energy
CC=C=C(C=O)C(C)(Cl)C=N,0.0
CC(Cl)C(=C=CCC=N)C=O,1.2
C[C@]1(Cl)C(C=O)=C=CC[C@@H]1N,13.1
C[C@]1(Cl)C2=C(C=C[C@@H]1N)[C@H]2O,21.2
C[C@]1(Cl)/C(=C\O)C2=CC[C@@H]1N2,30.2
C[C@]1(Cl)C(C=O)=[C-]C=C[C@@H]1[NH3+],41.3

isomer,energy
N#C/C=N/C(=O)CCC#N,0.0
N#CC/N=C1/OC1CC#N,29.5
N#CC1N=C2CCC(=N1)O2,61.8

isomer,energy
CC(=O)C/N=C/O,0.0
O=CCC/N=C/O,4.5
O/C=N/C=C/CO,13.7
O/C=N/C=C\CO,13.8
O=CNCC1CO1,15.0
O/C=N/CC1CO1,27.6